Calculated reactions, lowest barriers found (electronic energies, gas phase; reactants and products apart)

O=C1C=C(CO)C(=O)N1.O=CO
- O=COC1(CO)CC(=O)NC1=O: activation energy 34.3 ± 0.9 kcal/mol   ΔE -13.5 ± 0.8 kcal/mol  (addition)
- O=CO[C@@H]1C(=O)NC(=O)[C@H]1CO: activation energy 37.2 ± 0.8 kcal/mol   ΔE -11.9 ± 0.8 kcal/mol  (addition)
- O=C1NC(=O)C(OCO)/C1=C\O: activation energy 54.5 ± 0.9 kcal/mol   ΔE 3.2 ± 0.8 kcal/mol  (addition)

N.O=CC1=CC(=O)NC1=O
- NC(O)C1=CC(=O)NC1=O: activation energy 27.0 ± 0.7 kcal/mol   ΔE -13.8 ± 0.7 kcal/mol  (addition)
- NC1(O)C=C(C=O)C(=O)N1: activation energy 38.4 ± 0.7 kcal/mol   ΔE -0.6 ± 0.7 kcal/mol  (addition)
- NC1(O)NC(=O)C=C1C=O: activation energy 39.6 ± 0.7 kcal/mol   ΔE -2.5 ± 0.7 kcal/mol  (addition)

Br.CC1=CC(=O)NC1=O
- CC1=CC(O)(Br)NC1=O: activation energy 14.6 ± 0.6 kcal/mol   ΔE 2.9 ± 0.6 kcal/mol  (addition)
- CC1(Br)CC(=O)NC1=O: activation energy 37.2 ± 0.7 kcal/mol   ΔE -16.8 ± 0.6 kcal/mol  (addition)
- C[C@@H]1C(=O)NC(=O)[C@H]1Br: activation energy 44.0 ± 0.7 kcal/mol   ΔE -14.6 ± 0.7 kcal/mol  (addition)

BO.N=C=NC[SiH3]
- O[BH2-][NH+]=C=NC[SiH3]: activation energy -1.6 ± 0.5 kcal/mol   ΔE -4.2 ± 0.5 kcal/mol  (addition)
- OBN/C=N\C[SiH3]: activation energy 18.0 ± 0.5 kcal/mol   ΔE -53.9 ± 0.5 kcal/mol  (addition)
- BO/C(N)=N\C[SiH3]: activation energy 33.7 ± 0.5 kcal/mol   ΔE -17.7 ± 0.5 kcal/mol  (addition)
- BOC(=N)NC[SiH3]: activation energy 35.2 ± 0.5 kcal/mol   ΔE -18.3 ± 0.5 kcal/mol  (addition)

CC(=O)C1=CC(=O)NC1=O.CO
- COC1(O)C=C(C(C)=O)C(=O)N1: activation energy 40.0 ± 0.8 kcal/mol   ΔE -2.5 ± 0.8 kcal/mol  (addition)
- CO[C@@H]1C(=O)NC(=O)[C@H]1C(C)=O: activation energy 43.1 ± 0.8 kcal/mol   ΔE -16.9 ± 0.8 kcal/mol  (addition)
- COC1(C(C)=O)CC(=O)NC1=O: activation energy 48.0 ± 0.8 kcal/mol   ΔE -16.8 ± 0.8 kcal/mol  (addition)

N#CCCN=C=N.c1cc[nH]c1
- N#CCCN(C#N)C1C=CNC1: activation energy 29.6 ± 0.8 kcal/mol   ΔE 3.0 ± 0.8 kcal/mol  (addition)
- N#CCCN(C#N)C1C=CCN1: activation energy 31.9 ± 0.8 kcal/mol   ΔE 0.8 ± 0.8 kcal/mol  (addition)
- N=C=NCCC(=N)C1C=CN=C1: activation energy 47.7 ± 0.8 kcal/mol   ΔE 11.9 ± 0.8 kcal/mol  (addition)
- N=C=NCCC(=N)C1C=C=CN1: activation energy 97.1 ± 0.9 kcal/mol   ΔE 66.2 ± 0.8 kcal/mol  (addition)

CCC(=C\N)/C(C)=C\P
- CCC1=C(C)CPC1N: activation energy 46.7 ± 0.6 kcal/mol   ΔE -17.6 ± 0.6 kcal/mol
- C.C=C(C=N)/C(C)=C\P: activation energy 70.7 ± 0.6 kcal/mol   ΔE 18.8 ± 0.6 kcal/mol  (loss of methane)
- C/C(=C/P)C1(CN)CC1: activation energy 87.8 ± 2.1 kcal/mol   ΔE 12.8 ± 0.6 kcal/mol
- CC.CC(=C=CN)C=P: activation energy 88.1 ± 0.7 kcal/mol   ΔE 37.0 ± 0.6 kcal/mol  (loss of ethane)

BO.N#Cc1ccc(CN=C=N)cc1
- BOC(=N)NCc1ccc(C#N)cc1: activation energy 36.3 ± 1.0 kcal/mol   ΔE -19.1 ± 1.0 kcal/mol  (addition)
- N#CC1=CCC(CN=C=N)=CC1BO: activation energy 46.4 ± 1.0 kcal/mol   ΔE -0.7 ± 1.0 kcal/mol  (addition)
- N=C=NCC1=CCC(=C=NBO)C=C1: activation energy 49.6 ± 1.0 kcal/mol   ΔE 3.1 ± 1.0 kcal/mol  (addition)
- N=C=NCC1=CC(BO)C(=C=N)C=C1: activation energy 66.3 ± 1.0 kcal/mol   ΔE 24.8 ± 1.0 kcal/mol  (addition)
- BOC1CC(C#N)=CC=C1CN=C=N: activation energy 66.8 ± 1.0 kcal/mol   ΔE 17.0 ± 1.0 kcal/mol  (addition)

BO.N=C=NCCCO
- BO/C(N)=N\CCCO: activation energy 32.8 ± 0.6 kcal/mol   ΔE -15.2 ± 0.6 kcal/mol  (addition)
- OBN[C]NCCCO: activation energy 36.6 ± 0.7 kcal/mol   ΔE -30.1 ± 0.6 kcal/mol  (addition)
- NBO.[C-]#[N+]CCCO: activation energy 55.1 ± 0.6 kcal/mol   ΔE -32.6 ± 0.6 kcal/mol

CSC1=CC(=O)NC1=O.NO
- CSC1=CC(O)=NC1=O.NO: activation energy 18.8 ± 0.8 kcal/mol   ΔE 20.4 ± 0.8 kcal/mol  (hydrogen shift, carried by another molecule)
- CSC1=CC(O)(ON)NC1=O: activation energy 40.9 ± 0.8 kcal/mol   ΔE 0.8 ± 0.8 kcal/mol  (addition)
- CS/C(=C/C(N)=O)C(=O)ON: activation energy 45.4 ± 0.8 kcal/mol   ΔE -3.9 ± 0.8 kcal/mol

C1=CCC=C1.O=C1C=C(CCl)C(=O)N1
- O=C1NC(=O)[C@@H]([C@H]2C=CCC2)/C1=C/Cl: activation energy 32.3 ± 1.0 kcal/mol   ΔE -18.9 ± 1.0 kcal/mol  (addition)
- O=C1C=C(CCl)C(OC2C=CCC2)=N1: activation energy 40.0 ± 1.0 kcal/mol   ΔE 6.6 ± 1.0 kcal/mol  (addition)
- O=C1N=C(OC2CC=CC2)C=C1CCl: activation energy 45.5 ± 1.0 kcal/mol   ΔE 5.1 ± 1.0 kcal/mol  (addition)
- O=C1NC2=C(CCl)[C@@H]1[C@H]1CC=C[C@H]1O2: activation energy 57.6 ± 1.0 kcal/mol   ΔE 51.0 ± 1.0 kcal/mol  ([4+2] cycloaddition)
- O=C1NC2=C[C@@]1(CCl)[C@@H]1CC=C[C@@H]1O2: activation energy 59.3 ± 1.0 kcal/mol   ΔE 50.5 ± 1.0 kcal/mol  ([4+2] cycloaddition)
- O=C1NC2=C(CCl)[C@@H]1[C@H]1C=CC[C@H]1O2: activation energy 64.5 ± 1.0 kcal/mol   ΔE 52.2 ± 1.0 kcal/mol  ([4+2] cycloaddition)
- O=C1NC2=C(CCl)[C@@H]1[C@@H]1C=CC[C@@H]1O2: activation energy 64.6 ± 1.0 kcal/mol   ΔE 52.9 ± 1.0 kcal/mol  ([4+2] cycloaddition)

C[C@@]12N[C@@]1(S)[C@H]2N
- C[C@]1(N)C(=S)[C@H]1N: activation energy 34.4 ± 0.5 kcal/mol   ΔE -17.3 ± 0.5 kcal/mol